Calculated reactions, lowest barriers found (gas phase, electronic energies; relative to separate molecules; products apart, ions in contact; machine-learned potential)

C#CC#CCBr.[C-]#[N+]C=C=O

| product | reaction energy (eV) | barrier (eV) |
|---|---|---|
| [C-]#[N+]C1C=C=C=C(CBr)C1=O | -0.81 ± 0.03 | 1.66 ± 0.03 |
| [C-]#[N+]C#COC(=C)C#CCBr | 0.18 ± 0.03 | 1.95 ± 0.03 |
| [C-]#[N+]C(=C=O)C=C=C=CCBr | -1.41 ± 0.03 | 2.15 ± 0.03 |

OCCCC=C=CBr

| product | reaction energy (eV) | barrier (eV) |
|---|---|---|
| Br/C=C\C1CCCO1 | -0.96 ± 0.02 | 1.92 ± 0.02 |
| Br/C=C/C1CCCO1 | -0.95 ± 0.02 | 2.16 ± 0.02 |
| Br.C#C/C=C/CCO | 0.71 ± 0.03 | 2.21 ± 0.03 |
| Br/C=C1/CCCCO1 | -1.21 ± 0.02 | 2.50 ± 0.02 |
| C#CCBr.C=CCO | 1.16 ± 0.02 | 2.51 ± 0.03 |
| Br/C=C1\CCCCO1 | -1.20 ± 0.02 | 2.57 ± 0.03 |
| C=O.CCC=C=CBr | 0.78 ± 0.02 | 4.08 ± 0.03 |

S=c1cc(CCl)n(Cl)o1

| product | reaction energy (eV) | barrier (eV) |
|---|---|---|
| S=C1ON=C(CCl)C1Cl | -1.12 ± 0.03 | 1.06 ± 0.09 |
| ClCC(/C=C1\OS1)=N\Cl | 0.65 ± 0.03 | 1.29 ± 0.09 |
| O=NC(Cl)(C=C=S)CCl | 0.54 ± 0.03 | 1.40 ± 0.03 |

C=C1CN1C#N.CC[C@@H]1N[C@@H]1F

| product | reaction energy (eV) | barrier (eV) |
|---|---|---|
| CCC1C(F)[NH+]1C[C-]1CN1C#N | 1.48 ± 0.04 | 1.92 ± 0.04 |
| C=C1CN1C(=N)N1[C@H](F)[C@@H]1CC | -0.81 ± 0.04 | 2.13 ± 0.04 |
| CC[C@H]1[C@@H](F)N1C[C@H]1CN1C#N | -1.37 ± 0.04 | 3.77 ± 0.04 |

CC(C)C#[N+]CO

| product | reaction energy (eV) | barrier (eV) |
|---|---|---|
| C=O.CC(C)C#[NH+] | 0.13 ± 0.02 | 0.90 ± 0.02 |
| CC(C)=C=NC[OH2+] | 1.71 ± 0.02 | 1.89 ± 0.02 |
| C=[N+]=C1CC1C.O | 1.32 ± 0.02 | 2.38 ± 0.02 |

CS[C@@H]1[OH+][BH2-][C@]1(C)O

| product | reaction energy (eV) | barrier (eV) |
|---|---|---|
| BO.CS/C=C(/C)O | -1.15 ± 0.02 | 0.54 ± 0.02 |
| CS[C@@H]1OB[C@]1(C)O.[H][H] | 0.01 ± 0.02 | 1.60 ± 0.02 |
| [BH3-][OH+]C(SC)C(C)=O | 0.06 ± 0.02 | 2.97 ± 0.03 |
| C=C1[BH2-][OH+]C1SC.O | 0.69 ± 0.02 | 3.13 ± 0.02 |

C#C/N=C\S.CCOP(F)F

| product | reaction energy (eV) | barrier (eV) |
|---|---|---|
| C=C(/N=C\S)C(C)OP(F)F | -1.73 ± 0.03 | 2.32 ± 0.09 |

C/C=C(\Br)C(C)(C)/C=C\S

| product | reaction energy (eV) | barrier (eV) |
|---|---|---|
| CC[C@@]1(Br)[C@@H](C=S)C1(C)C | 0.14 ± 0.03 | 1.27 ± 0.03 |
| C[C@@H]1[C@@H](Br)C(C)(C)[C@@H]1C=S | -0.11 ± 0.03 | 1.82 ± 0.09 |
| C=C[C@@]1(Br)[C@@H](CS)C1(C)C | 0.38 ± 0.03 | 2.54 ± 0.03 |
| C/C=C(\Br)C(C)(C)CC=S | -0.05 ± 0.03 | 2.71 ± 0.03 |
| C.C/C=C(Br)/C(C)=C\C=S | 0.49 ± 0.03 | 2.73 ± 0.03 |
| C[C@@H]1SC=CC(C)(C)[C@H]1Br | -1.01 ± 0.03 | 2.78 ± 0.03 |